Isomers by computed energy, kJ/mol (electronic energies, gas phase; best shapes found)

C=CC(=O)C(C)=C(C)C  0
C/C=C1\OCC1=C(C)C  70 ± 2
C=C/C(=C\C(=C)C)OC  81 ± 2
COC1=CCC1=C(C)C  96 ± 2
C=CC(=C=C(C)C)OC  128 ± 2
CC#C/C(=C\CC)OC  136 ± 2
C=C(C)C1=C(OC)C1C  203 ± 2

---

C=CC(=O)C(N)CN  0
C[C@H]1N[C@@H](CN)C1=O  29 ± 2
C=C=C(O)C(N)CN  115 ± 2

---

CC1(N=O)CCC=N1  0
C=C(C/N=C/C)N=O  81 ± 2
C=C(C)/N=C\CN=O  98 ± 2
C=CN1CC1(C)N=O  144 ± 2
C=C[N-]CC(C)=[N+]=O  192 ± 9

---

CC([SiH3])SNC(N)=O  0
CC([SiH3])S/N=C(\N)O  57 ± 2
CC([SiH3])SNC(=N)O  65 ± 2

---

CC(=O)[C@H](C)[C@@H](C)P  0
C[C@H]1P[C@]1(C)[C@H](C)O  31 ± 2
C/C(O)=C(/C)C(C)P  43 ± 2

---

C/C(Cl)=C1/CSCC(=N)S1  0
CC(Cl)C(=S)CSCC#N  14 ± 3
C/C(Cl)=C(\S)CSCC#N  23 ± 3
C=C(SC(=N)C=S)C(C)Cl  83 ± 3

---

C[C@H](F)[C@@]1(C)CC(=O)[C@H]1C  0
C=C(C/C(O)=C\C)C(C)F  46 ± 3
C=C[C@]1(O)C[C@@]1(C)[C@H](C)F  86 ± 3
C[C@H]1C[C@@]2([C@H](C)F)C[C@@]12O  93 ± 3

---

CC(O)(C#N)C=N  0
CC(C#N)/C=N/O  108 ± 2
C/C(C#N)=C/NO  137 ± 2
C[C@H](C#N)[C@H]1NO1  181 ± 2
CC(=C=N)/C=N/O  191 ± 2
CC(=C=N)/C=[NH+]\[O-]  230 ± 2
CC(=C=N)C1NO1  279 ± 2

---

O=CC(Cl)CS  0
O=CC(S)CCl  6 ± 2
O[C@H]1SC[C@H]1Cl  21 ± 2
O/C=C(/Cl)CS  33 ± 2

---

C/N=C(\Cl)C1CC(=S)C1  0
CNC(Cl)=C1CC(=S)C1  51 ± 3
CN[C@@]1(Cl)[C@H]2C(=S)C[C@H]21  89 ± 3